Computed reactant, transition state and product (electronic energies, gas phase; machine-learned potential, ±0.6 kcal/mol)

C=C(C)/C=C/CCl.[OH-] → C=C(C)/C=C/CO.[Cl-] (substitution at carbon)

18
reactant, positions in Å
C 0.46 0.20 -0.88
C -0.66 0.63 -0.28
C -1.61 1.65 -0.79
Cl -1.18 2.35 -2.41
C 1.34 -0.81 -0.30
C 0.95 -1.40 1.03
C 2.45 -1.20 -0.94
H 0.76 0.61 -1.84
H -1.03 0.28 0.69
H -1.67 2.48 -0.09
H -2.60 1.22 -0.88
H 0.87 -0.62 1.79
H -0.03 -1.87 0.97
H 1.69 -2.13 1.35
H 3.11 -1.95 -0.52
H 2.73 -0.77 -1.89
O -2.52 0.69 1.72
H -3.09 0.62 2.49

18
transition state, 8.0 kcal/mol above the reactant
C 0.42 0.15 -0.74
C -0.69 0.49 -0.08
C -1.71 1.50 -0.45
Cl -1.15 2.22 -2.39
C 1.36 -0.86 -0.26
C 1.08 -1.55 1.04
C 2.46 -1.17 -0.97
H 0.66 0.63 -1.68
H -0.95 0.02 0.86
H -1.65 2.47 -0.01
H -2.67 1.16 -0.78
H 1.01 -0.83 1.86
H 0.12 -2.07 1.01
H 1.86 -2.27 1.28
H 3.17 -1.91 -0.63
H 2.67 -0.67 -1.91
O -2.62 1.06 1.48
H -3.41 1.61 1.59

18
product, -48.5 kcal/mol relative to the reactant
C 0.06 -0.05 -0.49
C -1.07 0.05 0.23
C -2.19 0.97 -0.16
Cl -0.33 3.45 -1.50
C 1.21 -0.89 -0.14
C 1.13 -1.73 1.10
C 2.31 -0.89 -0.91
H 0.16 0.56 -1.38
H -1.17 -0.49 1.16
H -2.12 1.19 -1.23
H -3.15 0.47 0.03
H 1.00 -1.10 1.99
H 0.28 -2.41 1.07
H 2.04 -2.32 1.22
H 3.17 -1.49 -0.66
H 2.37 -0.26 -1.78
O -2.18 2.16 0.58
H -1.56 2.75 0.09

Bond lengths, start to saddle to product (Å; atoms in order): C3–Cl4 1.81, 2.14, 3.39; C3–O17 2.84, 2.18, 1.41